Computed reactions, easiest found (gas phase, electronic energies; products apart; closed-shell steps only)

CC(=O)CC(=O)/N=C/CC(=O)O

| product | barrier (kcal/mol) | reaction energy (kcal/mol) | kind |
|---|---|---|---|
| C=C(C)OC(CC(=O)O)N=C=O | 32.7 ± 0.8 | 2.6 ± 0.8 | [3,3] sigmatropic shift |
| C=C1CC(O)(/N=C/CC(=O)O)O1 | 56.5 ± 0.8 | 26.8 ± 0.8 |  |
| CC1=CC(=O)NC(CC(=O)O)O1 | 56.5 ± 0.8 | -15.2 ± 0.8 |  |
| C/C(O)=C\C(=O)/N=C/CC(=O)O | 58.4 ± 0.8 | 4.8 ± 0.8 | [1,3] hydrogen shift |
| C/C(O)=C/C(=O)/N=C/CC(=O)O | 60.0 ± 0.8 | -4.5 ± 0.8 | [1,3] hydrogen shift |
| CC(=O)CC(=O)N/C=C/C(=O)O | 61.1 ± 0.8 | -14.2 ± 0.8 | [1,3] hydrogen shift |
| C=C(O)CC(=O)/N=C/CC(=O)O | 70.1 ± 0.8 | 11.6 ± 0.8 | [1,3] hydrogen shift |

* * *

COCC=C=C(C)C(C)C

| product | barrier (kcal/mol) | reaction energy (kcal/mol) | kind |
|---|---|---|---|
| C=C/C=C(/C)C(C)C.C=O | 45.7 ± 0.4 | -3.7 ± 0.4 | loss of formaldehyde |
| C=CC.CC#CCCOC | 60.3 ± 0.4 | 24.0 ± 0.4 | loss of propene |
| C=O.CC=C=C(C)C(C)C | 78.1 ± 2.0 | 8.4 ± 0.4 | loss of formaldehyde |

* * *

C1=C2[SiH2]CSC12

| product | barrier (kcal/mol) | reaction energy (kcal/mol) | kind |
|---|---|---|---|
| C1=C2[SiH-]C[SH+]C12 | 62.2 ± 0.5 | 53.7 ± 0.5 | hydrogen shift |
| [C-]1=C2[SiH2]C[SH+]C12 | 66.2 ± 0.4 | 58.9 ± 0.4 | hydrogen shift |
| S=C[SiH2]C1=CC1 | 68.8 ± 0.5 | 15.8 ± 0.4 |  |
| S=C[SiH2]C1C=C1 | 75.1 ± 0.5 | 23.4 ± 0.4 |  |

* * *

C[Si](C)(C)CC(=O)/N=C/S

| product | barrier (kcal/mol) | reaction energy (kcal/mol) | kind |
|---|---|---|---|
| C[Si](C)(C)CC(=O)NC=S | 26.8 ± 0.7 | -14.0 ± 0.7 | [1,3] hydrogen shift |
| C=C(/N=C/S)O[Si](C)(C)C | 34.8 ± 0.7 | -7.6 ± 0.7 | [1,3] shift of a group |
| C[Si](C)(C)/C=C([O-])\[NH+]=C\S | 60.3 ± 0.7 | 32.1 ± 0.7 | [1,3] hydrogen shift |
| S.[C-]#[N+]C(=O)C[Si](C)(C)C | 64.2 ± 0.7 | 27.9 ± 0.7 | loss of hydrogen sulfide |

* * *

CC/C=N/C(=O)C[Si](C)(C)C

| product | barrier (kcal/mol) | reaction energy (kcal/mol) | kind |
|---|---|---|---|
| C=C(/N=C/CC)O[Si](C)(C)C | 35.7 ± 0.8 | -7.1 ± 0.8 | [1,3] shift of a group |
| CCC#N.C[Si](C)(C)C[C]O | 88.6 ± 0.8 | 61.5 ± 0.8 |  |

* * *

CC(=O)C/C=N\C(=O)CS

| product | barrier (kcal/mol) | reaction energy (kcal/mol) | kind |
|---|---|---|---|
| C=S.CC(=O)CCN=C=O | 44.9 ± 0.7 | 15.9 ± 0.7 |  |
| O=C1CCN=C(CS)OC1 | 76.7 ± 0.7 | 7.1 ± 0.7 |  |
| CC(C)=O.O=C1CSC=N1 | 76.8 ± 0.7 | -1.1 ± 0.7 | loss of acetone |